Calculated relative energies of isomers, kcal/mol (gas phase, no zero-point energy; best shapes found; from a machine-learned potential, ±0.6 kcal/mol)

O=C1CCC(SS)S1 < CCC1SSC(=O)S1 < CCC(=S)SC(O)=S < CCC(SC=O)=S=S
0.0, 1.8, 19.8, 28.3